Computed reactions and their energies (gas phase, electronic energies; products apart; closed-shell steps only; ±2 kJ/mol)

Reactant: O=C(F)[C@H]1C[C@@H](O)N1
Product: NC(CC=O)C(=O)F
Reaction energy: -56 kJ/mol

Reactant: O=C(F)[C@H]1C[C@@H](O)N1
Product: F.O=C1O[C@@H]2C[C@H]1N2
Reaction energy: 68 kJ/mol

Reactant: O=C(F)[C@H]1C[C@@H](O)N1
Product: O[C@]1(F)O[C@@H]2C[C@H]1N2
Reaction energy: 50 kJ/mol

Reactant: O=C(F)[C@H]1C[C@@H](O)N1
Product: F.OC1CC=N1.[C-]#[O+]
Reaction energy: 131 kJ/mol

Reactant: O=C(F)[C@H]1C[C@@H](O)N1
Product: O.O=C(F)C1CC=N1
Reaction energy: 75 kJ/mol

Reactant: O=C(F)[C@H]1C[C@@H](O)N1
Product: F.O=C=C1CC(O)N1
Reaction energy: 169 kJ/mol

Reactant: O=C(F)[C@H]1C[C@@H](O)N1
Product: O.O=C(F)C1C=CN1
Reaction energy: 100 kJ/mol

Reactant: O=C(F)[C@H]1C[C@@H](O)N1
Product: O/C(F)=C1\CC(O)N1
Reaction energy: 109 kJ/mol

Reactant: C#C/C(=C\O)C(N)CS
Product: C=C=C(C=O)C(N)CS
Reaction energy: -22 kJ/mol

Reactant: C#C/C(=C\O)C(N)CS
Product: C#C/C(=C\N)CO.C=S
Reaction energy: 125 kJ/mol

Reactant: C#C/C(=C\O)C(N)CS
Product: NC1CSCC=C1C=O
Reaction energy: -161 kJ/mol

Reactant: C#C/C(=C\O)C(N)CS
Product: NC1CSC=C=C1CO
Reaction energy: 43 kJ/mol

Reactant: C#C/C(=C\O)C(N)CS
Product: C#C/C(C=O)=C/CS.N
Reaction energy: 53 kJ/mol

Reactant: C#C/C(=C\O)C(N)CS
Product: C=C=C=CO.N=CCS
Reaction energy: 142 kJ/mol

Reactant: CC=C=CCF
Product: C=CC#CC.F
Reaction energy: 34 kJ/mol

Reactant: CC=C=CCF
Product: C=C=C=CC.F
Reaction energy: 78 kJ/mol

Reactant: CC=C=CCF
Product: C/C=C1\CC1F
Reaction energy: 31 kJ/mol

Reactant: CC=C=CCF
Product: CC#C/C=C/F.[H][H]
Reaction energy: 133 kJ/mol

Reactant: CC=C=CCF
Product: CC(F)C1=CC1
Reaction energy: 74 kJ/mol